Calculated reactions, lowest barriers found (gas phase, electronic energies; relative to separate molecules; products apart, ions in contact; closed-shell steps only; machine-learned potential)

Reactions of C=C(C)CC([O-])(OO)SC
  C=C(C)CC([O-])(O)OSC   activation energy 11.1 ± 0.7 kcal/mol, reaction energy -45.8 ± 0.7 kcal/mol
  C=S=C([O-])CC(=C)C.OO   activation energy 31.2 ± 0.7 kcal/mol, reaction energy 26.3 ± 0.7 kcal/mol
  C=C(C)C.CSC(=O)O[O-]   activation energy 38.8 ± 0.7 kcal/mol, reaction energy -3.1 ± 0.7 kcal/mol
  C=C(C)CC(=O)[S-].COO   activation energy 64.3 ± 0.7 kcal/mol, reaction energy -10.3 ± 0.7 kcal/mol
Reactions of C/C(C=S)=C\CCO
  C=CC(C)C=S.C=O   activation energy 51.2 ± 0.6 kcal/mol, reaction energy 27.1 ± 0.6 kcal/mol  (loss of formaldehyde)
  CC(=C/S)/C=C/CO   activation energy 53.1 ± 0.6 kcal/mol, reaction energy 2.6 ± 0.6 kcal/mol  ([1,5] hydrogen shift)
  C=C/C=C(\C)C=S.O   activation energy 62.2 ± 0.6 kcal/mol, reaction energy 10.1 ± 0.6 kcal/mol  (loss of water)
  C[C@H](C=S)[C@@H]1CCO1   activation energy 68.1 ± 0.6 kcal/mol, reaction energy 14.1 ± 0.6 kcal/mol
Reactions of CCP1CCN=C1OC
  CC.COC1=PCC=N1   activation energy 68.7 ± 0.7 kcal/mol, reaction energy 21.5 ± 0.6 kcal/mol  (loss of ethane)
  C/C=N\C(OC)=P\CC   activation energy 87.1 ± 0.7 kcal/mol, reaction energy 28.9 ± 0.6 kcal/mol
  C/C=N\C(OC)=P/CC   activation energy 102.8 ± 0.6 kcal/mol, reaction energy 26.2 ± 0.6 kcal/mol
Reactions of C=C1NC(C)C(=C)C1=S
  C=CC(=C)C(=S)C(C)=N   activation energy 69.0 ± 0.6 kcal/mol, reaction energy 14.9 ± 0.6 kcal/mol
  C=CC(=C)C(=S)C(=C)N   activation energy 76.7 ± 0.6 kcal/mol, reaction energy 13.9 ± 0.6 kcal/mol
Reactions of CC1CC=CNN1
  C=CC=N.CC=N   activation energy 44.4 ± 0.6 kcal/mol, reaction energy 10.8 ± 0.5 kcal/mol  (retro-[4+2] cycloaddition)
  CC(=N)CCC=N   activation energy 61.1 ± 0.5 kcal/mol, reaction energy -16.0 ± 0.5 kcal/mol
  C=CC/C=C\NN   activation energy 77.8 ± 0.5 kcal/mol, reaction energy 21.4 ± 0.5 kcal/mol
  C/C=C\C=C/NN   activation energy 78.1 ± 0.6 kcal/mol, reaction energy 15.7 ± 0.5 kcal/mol
Reactions of C=C1[C@H](C)[C@H]1O.NC(S)C=S
  CC1=C(CSC[C@@H](N)S)[C@@H]1O   activation energy 23.8 ± 0.8 kcal/mol, reaction energy -19.8 ± 0.8 kcal/mol  (addition)
  C[C@@H]1C(O)=C1CSC[C@@H](N)S   activation energy 25.5 ± 0.8 kcal/mol, reaction energy -14.8 ± 0.8 kcal/mol  (addition)
  C=C1[C@H](C)[C@H]1OSC[C@@H](N)S   activation energy 50.4 ± 0.8 kcal/mol, reaction energy -5.5 ± 0.8 kcal/mol  (addition)
Reactions of O=S(=O)(Cl)CC1CCC1
  Cl.O=S(=O)=CC1CCC1   activation energy 56.8 ± 0.6 kcal/mol, reaction energy 37.6 ± 0.6 kcal/mol  (loss of hydrogen chloride)
  O=S(O)(Cl)=CC1CCC1   activation energy 68.3 ± 0.6 kcal/mol, reaction energy 45.5 ± 0.6 kcal/mol  ([1,3] hydrogen shift)
  C1=CCC1.C=S(=O)(O)Cl   activation energy 87.0 ± 0.7 kcal/mol, reaction energy 76.5 ± 0.7 kcal/mol
Reactions of CC1=C(N)C=C=C1CF
  CC1=C(CF)C=C=C1N   activation energy 57.5 ± 2.1 kcal/mol, reaction energy 1.4 ± 2.1 kcal/mol  ([1,5] hydrogen shift)
  CC1=C(CF)C#CC1N   activation energy 67.8 ± 2.1 kcal/mol, reaction energy 28.6 ± 2.1 kcal/mol  ([1,5] hydrogen shift)
  CC1C(=N)C=C=C1CF   activation energy 68.2 ± 2.1 kcal/mol, reaction energy 3.1 ± 2.1 kcal/mol  ([1,3] hydrogen shift)
  CC1=C(CF)C=CC1=N   activation energy 71.7 ± 2.1 kcal/mol, reaction energy -58.7 ± 2.1 kcal/mol  ([1,5] hydrogen shift)
  CC1=C=C(CF)C=C1N   activation energy 91.3 ± 2.1 kcal/mol, reaction energy -0.5 ± 2.1 kcal/mol  ([1,5] shift of a group)
Reactions of C=CC(S)C=S.N/C=C\CF
  C=C/C(S)=C/SC(CN)CF   activation energy 28.9 ± 0.8 kcal/mol, reaction energy -24.3 ± 0.8 kcal/mol  (addition)
Reactions of CCCC(C)(N)CC(C)C
  C.CCCC(=N)CC(C)C   activation energy 85.2 ± 2.1 kcal/mol, reaction energy 11.2 ± 0.7 kcal/mol  (loss of methane)
  CC(C)C.CCCC(C)=N   activation energy 98.1 ± 0.7 kcal/mol, reaction energy 12.1 ± 0.7 kcal/mol
  C=C(N)CCC.CC(C)C   activation energy 101.8 ± 2.1 kcal/mol, reaction energy 15.9 ± 0.7 kcal/mol
Reactions of C[C@H](O)[C@H](O)N=C=C(O)O
  CC(O)C=O.N#CC(O)O   activation energy 21.8 ± 0.7 kcal/mol, reaction energy -18.1 ± 0.7 kcal/mol
  C[C@H](O)[C@H](O)N=C=C=O.O   activation energy 49.7 ± 0.7 kcal/mol, reaction energy 15.1 ± 0.7 kcal/mol  (loss of water)
Reactions of F/C=C1\C=CS1.NCC1=CSC1
  NC[C@]12CS[C@H]1[C@H]1C=C(S1)[C@H]2F   activation energy 30.7 ± 0.9 kcal/mol, reaction energy -6.0 ± 0.8 kcal/mol  ([4+2] cycloaddition)
  NCC1=CS[C@H]1[C@H]1CS/C1=C/F   activation energy 32.0 ± 0.8 kcal/mol, reaction energy -31.9 ± 0.8 kcal/mol  (addition)
  FC(NCC1=CSC1)C1=CCS1   activation energy 42.1 ± 0.8 kcal/mol, reaction energy -29.9 ± 0.8 kcal/mol  (addition)